Calculated relative energies of isomers, kcal/mol (gas phase, electronic energies; best shapes found; ±0.5 kcal/mol)

C=C(C#CN)C=S  0.0
N=C=C1CC1C=S  7.5
[NH2+]=C=C1C/C1=C\[S-]  40.1
C=C([C]N)C1=CS1  42.8
N[C]C1=CC/1=C\S  49.3